Lowest calculated barriers found (gas phase, electronic energies; relative to separate molecules; products apart, ions in contact; closed-shell steps only)

product, barrier, reaction energy (eV)

CP(C)C1=CC(=O)NC1=O.CS
CSC1(O)C=C(P(C)C)C(=O)N1	1.45 ± 0.04	0.00 ± 0.04
CS[C@@H]1C(=O)NC(=O)[C@H]1P(C)C	1.72 ± 0.04	-1.00 ± 0.04
CSC(=O)/C=C(\C(N)=O)P(C)C	1.76 ± 0.04	-0.12 ± 0.04
CSC1(P(C)C)CC(=O)NC1=O	1.87 ± 0.04	-0.95 ± 0.04
C=[SH+].CP(C)c1cc(O)[nH]c1[O-]	2.70 ± 0.10	+2.42 ± 0.09
CSC(=O)NC(=O)/C=C/P(C)C	3.15 ± 0.04	+0.02 ± 0.04
C/C(Cl)=C/OS.CC1=NC2=C(O1)O2
C=C(Cl)[C@@H](OS)[C@]12OC(C)=N[C@H]1O2	0.00 ± 0.10	-4.74 ± 0.10
C1=CCC=C1.O=C1C=C(O)C(=O)N1
O=C1NC(=O)[C@@]2(O)[C@@H]3C=C[C@@H](C3)[C@@H]12	0.95 ± 0.04	-1.11 ± 0.04
O=C1NC(=O)[C@@H]([C@H]2C=CCC2)C1=O	1.12 ± 0.04	-0.90 ± 0.04
O=C1NC(=O)[C@@H]([C@@H]2C=CCC2)C1=O	1.22 ± 0.04	-0.85 ± 0.04
O=C1N=C(OC2CC=CC2)C=C1O	1.98 ± 0.04	+0.22 ± 0.04
O=C1NC2=C(O)[C@@H]1[C@H]1C=CC[C@H]1O2	2.81 ± 0.04	+2.20 ± 0.04
CCC(=O)C(F)(Cl)Cl
CCC1(F)OC1(Cl)Cl	2.87 ± 0.02	+0.68 ± 0.02
CCC(F)(Cl)C(=O)Cl	2.95 ± 0.02	-0.41 ± 0.02
C/C=C(/O)C(F)(Cl)Cl	3.17 ± 0.02	+0.51 ± 0.02
C/C=C(\O)C(F)(Cl)Cl	3.32 ± 0.02	+0.39 ± 0.02
C=C.O=CC(F)(Cl)Cl	3.63 ± 0.02	+1.49 ± 0.02
CC=C=O.FC(Cl)Cl	3.81 ± 0.03	+1.15 ± 0.02